Computed reactions, easiest found (gas phase, no zero-point energy; reactants and products apart; closed-shell steps only; from a machine-learned potential)

Reactant: CC1(F)CNC1.O=C(F)N1OO1
Product: CC1(F)C[NH+](C([O-])(F)N2OO2)C1
Reaction energy: -10.0 ± 0.8 kcal/mol
Barrier: -5.2 ± 0.8 kcal/mol

Reactant: O=C=CC(Br)Br
Product: O=C(Br)/C=C/Br
Reaction energy: -12.5 ± 0.5 kcal/mol
Barrier: 25.5 ± 0.5 kcal/mol

Reactant: O=C=CC(Br)Br
Product: O=C(Br)/C=C\Br
Reaction energy: -9.9 ± 0.5 kcal/mol
Barrier: 35.2 ± 0.4 kcal/mol

Reactant: O=C=CC(Br)Br
Product: Br.O=C=C=CBr
Reaction energy: 28.9 ± 0.4 kcal/mol
Barrier: 36.5 ± 0.4 kcal/mol

Reactant: O=C=CC(Br)Br
Product: O=CC=C(Br)Br
Reaction energy: 0.5 ± 0.4 kcal/mol
Barrier: 71.2 ± 0.5 kcal/mol

Reactant: O=C=CC(Br)Br
Product: OC#CC(Br)Br
Reaction energy: 32.2 ± 0.5 kcal/mol
Barrier: 94.1 ± 0.6 kcal/mol

Reactant: C[C-]1[S+]2NC12F.OC(O)=CC=S
Product: CC1=[SH]2=NC12F.O=C(O)CC=S
Reaction energy: 32.5 ± 0.8 kcal/mol
Barrier: 34.6 ± 0.8 kcal/mol

Reactant: C[C-]1[S+]2NC12F.OC(O)=CC=S
Product: C=C1SNC1(F)SCC=C(O)O
Reaction energy: -2.5 ± 0.8 kcal/mol
Barrier: 36.9 ± 0.8 kcal/mol

Reactant: C/C=C(/O)C#CC(C)F
Product: C=CC(=O)/C=C/C(C)F
Reaction energy: -22.3 ± 0.6 kcal/mol
Barrier: 61.4 ± 0.6 kcal/mol

Reactant: C/C=C(/O)C#CC(C)F
Product: CCC(=O)C#CC(C)F
Reaction energy: -8.3 ± 0.6 kcal/mol
Barrier: 61.5 ± 0.6 kcal/mol

Reactant: C/C=C(/O)C#CC(C)F
Product: C/C=C1/O/C1=C/C(C)F
Reaction energy: 16.2 ± 0.6 kcal/mol
Barrier: 74.6 ± 0.6 kcal/mol

Reactant: C/C=C(/O)C#CC(C)F
Product: CC=C=C=C=C(C)F.O
Reaction energy: 31.4 ± 0.7 kcal/mol
Barrier: 78.7 ± 0.6 kcal/mol

Reactant: C/N=C/NC(C)(C)NO
Product: CC(C)=NO.CNC=N
Reaction energy: 7.6 ± 0.6 kcal/mol
Barrier: 31.0 ± 0.6 kcal/mol

Reactant: C/N=C/NC(C)(C)NO
Product: C/N=C/NC(C)(C)[NH2+][O-]
Reaction energy: 17.2 ± 0.6 kcal/mol
Barrier: 49.0 ± 0.6 kcal/mol

Reactant: C/N=C/NC(C)(C)NO
Product: CN/C=N/C(C)(C)NO
Reaction energy: 3.1 ± 0.6 kcal/mol
Barrier: 50.6 ± 0.6 kcal/mol

Reactant: CC1=C(Cl)CCSC1(N)O
Product: CC1=C(Cl)CCSC1=O.N
Reaction energy: -0.9 ± 0.7 kcal/mol
Barrier: 38.8 ± 0.7 kcal/mol

Reactant: CC1=C(Cl)CCSC1(N)O
Product: C/C(C(N)=O)=C(\Cl)CCS
Reaction energy: -8.9 ± 0.7 kcal/mol
Barrier: 39.5 ± 0.7 kcal/mol

Reactant: CC1=C(Cl)CCSC1(N)O
Product: CC1=C(Cl)CCSC1=N.O
Reaction energy: 5.3 ± 0.7 kcal/mol
Barrier: 52.2 ± 0.7 kcal/mol

Reactant: CC1=C(Cl)CCSC1(N)O
Product: CC1=C(N)SCC=C1Cl.O
Reaction energy: 10.5 ± 0.7 kcal/mol
Barrier: 55.1 ± 0.7 kcal/mol

Reactant: CC1=C(Cl)CCSC1(N)O
Product: C/C=C(\Cl)CCSC(N)=O
Reaction energy: -10.7 ± 0.7 kcal/mol
Barrier: 65.4 ± 0.7 kcal/mol

Reactant: CC1=C(Cl)CCSC1(N)O
Product: C/C=C(\Cl)CCSC(=N)O
Reaction energy: 6.9 ± 0.7 kcal/mol
Barrier: 86.1 ± 0.7 kcal/mol